Calculated reactions, lowest barriers found (gas phase, no zero-point energy; products apart; closed-shell steps only)

**C=C(C)C1C=C(N)CP1**
* C=C(C)[C@@H]1C[C@@]2(N)CP12, activation energy 56.3 ± 0.7 kcal/mol; ΔE = 15.1 ± 0.6 kcal/mol
* C=C1C[C@@]2(N)CP[C@@H]1C2, activation energy 69.0 ± 2.1 kcal/mol; ΔE = -6.2 ± 0.7 kcal/mol
* C=C1C[C@H]2[C@@H]1PC[C@@H]2N, activation energy 73.7 ± 2.1 kcal/mol; ΔE = 11.8 ± 0.6 kcal/mol
* C=C=C.NC1C=CPC1, activation energy 80.5 ± 0.6 kcal/mol; ΔE = 46.7 ± 0.6 kcal/mol

**CCN(C)N(C)C(=O)F**
* C/C=N/C.C/N=C(/O)F, activation energy 55.2 ± 0.6 kcal/mol; ΔE = 10.0 ± 0.6 kcal/mol
* C/N=C(/O)F.C=NCC, activation energy 55.9 ± 0.6 kcal/mol; ΔE = 14.0 ± 0.6 kcal/mol
* C/C=N/C.C/N=C(\O)F, activation energy 60.8 ± 0.7 kcal/mol; ΔE = 12.3 ± 0.6 kcal/mol
* [CH2-]N(C(=O)F)[NH+](C)CC, activation energy 65.5 ± 0.6 kcal/mol; ΔE = 65.1 ± 0.6 kcal/mol
* C=C.CNN(C)C(=O)F, activation energy 76.9 ± 0.6 kcal/mol; ΔE = 22.3 ± 0.6 kcal/mol
* CN1CCC(O)(F)N1C, activation energy 88.0 ± 0.6 kcal/mol; ΔE = 8.1 ± 0.6 kcal/mol

**C=NC(O)(P)SCC**
* C/N=C(\O)P.CC=S, activation energy 36.8 ± 0.6 kcal/mol; ΔE = 12.3 ± 0.6 kcal/mol
* C=N.CCSC(=O)P, activation energy 42.0 ± 0.6 kcal/mol; ΔE = 2.3 ± 0.6 kcal/mol
* C=NC(=O)P.CCS, activation energy 43.1 ± 0.6 kcal/mol; ΔE = 6.4 ± 0.6 kcal/mol
* C=NC(O)=P.CCS, activation energy 50.4 ± 0.6 kcal/mol; ΔE = 14.2 ± 0.6 kcal/mol
* C=NC(=P)SCC.O, activation energy 53.9 ± 0.6 kcal/mol; ΔE = 7.0 ± 0.6 kcal/mol
* C=NC(=O)SCC.P, activation energy 65.0 ± 2.1 kcal/mol; ΔE = -0.2 ± 0.6 kcal/mol

**CCC1CCC(F)=N1**
* C=C.FC1CCC=N1, activation energy 67.0 ± 0.6 kcal/mol; ΔE = 32.4 ± 0.6 kcal/mol
* CC.FC1=CCC=N1, activation energy 82.1 ± 0.6 kcal/mol; ΔE = 27.7 ± 0.6 kcal/mol
* CC[C@@H]1C[C@@H]2[C@H](F)N12, activation energy 88.5 ± 2.1 kcal/mol; ΔE = 47.7 ± 0.6 kcal/mol
* CC[C@@H]1C[C@H]2[C@H](F)N12, activation energy 89.1 ± 2.1 kcal/mol; ΔE = 45.9 ± 0.6 kcal/mol
* C=C(F)/N=C(\C)CC, activation energy 91.3 ± 0.6 kcal/mol; ΔE = 19.5 ± 0.6 kcal/mol
* C/C=C(F)\N=C\CC, activation energy 96.9 ± 0.6 kcal/mol; ΔE = 18.6 ± 0.6 kcal/mol
* CC/C=C/CC(=N)F, activation energy 100.4 ± 0.6 kcal/mol; ΔE = 12.4 ± 0.6 kcal/mol

**NC12CCC=C=C1OCCS2**
* N=C1CCCC#COCCS1, activation energy 45.4 ± 0.8 kcal/mol; ΔE = -3.6 ± 0.8 kcal/mol
* NC1=C(OCCS)C#CCC1, activation energy 57.2 ± 0.8 kcal/mol; ΔE = 28.2 ± 0.8 kcal/mol
* [NH3+][C@@]12SCCOC1=[C-][C@H]1C[C@H]12, activation energy 69.6 ± 0.8 kcal/mol; ΔE = 47.4 ± 0.8 kcal/mol

**CC1CC(=O)N=C(O)C1=S**
* CC1CC(=O)NC(=O)C1=S, activation energy 32.2 ± 0.7 kcal/mol; ΔE = -15.9 ± 0.7 kcal/mol
* C=CC(=S)/C(O)=N\C(=C)O, activation energy 66.4 ± 0.7 kcal/mol; ΔE = 35.2 ± 0.7 kcal/mol
* C[C@@H]1C(=S)[C@H](O)N=C2O[C@@H]21, activation energy 88.0 ± 0.8 kcal/mol; ΔE = 64.7 ± 0.7 kcal/mol